Calculated reactions (gas phase, no zero-point energy; reactants and products apart)

C(/[NH2:1])=[C:2]1\CCCOC1[O:3][F:4]>>C(=[NH:1])[C@@:2]12CCCO[C@@H]1[O:3]2.[FH:4]
broken N1–H5, O3–F4; formed C2–O3, F4–H5
barrier 12.7 ± 1.0 kcal/mol   energy change -53.4 ± 0.7 kcal/mol

F[O:3][CH:2]1OCCC/C1=C/[NH2:1]>>C(C1=[CH:2]OCCC1)=[NH:1].F[OH:3]
broken N1–H4, C2–O3; formed O3–H4
barrier 28.6 ± 0.7 kcal/mol   energy change 16.3 ± 0.7 kcal/mol

FO[CH:3]1/C(=C\[NH2:1])CCC[O:2]1>>FO/[CH:3]=C(/C=[NH:1])CCC[OH:2]
broken N1–H4, O2–C3; formed O2–H4
barrier 56.4 ± 0.7 kcal/mol   energy change 17.3 ± 0.7 kcal/mol

N/[CH:2]=C(\OC1CN1[BH2:1])[CH2:3][F:4]>>N[CH2:2]C(OC1CN1[BH:1][F:4])=[CH2:3]
broken B1–H5, C3–F4; formed B1–F4, C2–H5
barrier 20.0 ± 0.7 kcal/mol   energy change -47.9 ± 0.7 kcal/mol

BN1CC1O/C(=[CH:1]\N)[CH2:2][F:3]>>BN1C[C@H]1OC([C@@H:1](N)[F:3])=[CH2:2]
broken C2–F3; formed C1–F3
barrier 45.2 ± 0.7 kcal/mol   energy change -5.5 ± 0.7 kcal/mol

N/C=C(/CF)O[CH:3]1C[N:2]1[BH2:1]>>N/C=C(/CF)O[CH2:3]C[N:2]=[BH:1]
broken B1–H4, N2–C3; formed C3–H4
barrier 48.5 ± 0.7 kcal/mol   energy change -13.3 ± 0.7 kcal/mol

B[N:1]1[CH2:2][CH:3]1[O:4]/C(CF)=[CH:5]\N>>B[N:1]=[CH:3][CH2:2][CH:5](N)C(CF)=[O:4]
broken N1–C2, C3–O4; formed C2–C5
barrier 54.0 ± 0.7 kcal/mol   energy change -28.8 ± 0.7 kcal/mol

N/C=C(/CF)OC1[N:2]([BH2:1])[CH2:3]1>>N/C=C(/CF)OC([N:2]=[BH:1])[CH3:3]
broken B1–H4, N2–C3; formed C3–H4
barrier 59.9 ± 0.7 kcal/mol   energy change -23.2 ± 0.7 kcal/mol

BN1[CH2:1][CH:2]1[O:3]/C(=C\N)CF>>BN1[CH:1]=[CH:2]1.N/C=C(/CF)[OH:3]
broken C1–H4, C2–O3; formed O3–H4
barrier 85.4 ± 0.7 kcal/mol   energy change 59.0 ± 0.7 kcal/mol

Cl/C(Br)=N\C#[N:2].[O-]c1cs[n+]#[c:1]1>>[O-]c1csn[c:1]1[N:2]=C=[N+]=C(Cl)Br
formed C1–N2
barrier 5.6 ± 2.2 kcal/mol   energy change -34.9 ± 2.2 kcal/mol